Calculated reactions (gas phase, electronic energies; products apart; closed-shell steps only)

S=C1O[CH2:1][CH:2]([Cl:3])S1 → S=c1o[cH:1][cH:2]s1.[ClH:3] (loss of hydrogen chloride): broken C1–H4, C2–Cl3; formed Cl3–H4; Ea = 216 ± 2 kJ/mol   ΔE = 41 ± 2 kJ/mol

S=[C:1]1[O:2][CH2:3][CH:4]([Cl:5])[S:6]1 → S=[C:1]=[O:2].[CH2:3]([CH:4]=[S:6])[Cl:5] (fragmentation): broken C1–S6, O2–C3, C4–Cl5; formed C3–Cl5; Ea = 233 ± 2 kJ/mol   ΔE = -3 ± 2 kJ/mol

Cl[CH:4]1[CH2:3][O:2]C(=[S:1])[S:5]1 → C1(=[O:2])[S:1][S:5]1.Cl[CH:4]=[CH2:3] (fragmentation): broken O2–C3, C4–S5; formed S1–S5; Ea = 258 ± 9 kJ/mol   ΔE = 126 ± 2 kJ/mol

S=[C:1]1OC[CH:2](Cl)[S:3]1 → S=[CH:1]OC[C:2](Cl)=[S:3] (rearrangement): broken C1–S3, C2–H4; formed C1–H4; Ea = 324 ± 9 kJ/mol   ΔE = 76 ± 2 kJ/mol

S=[C:1]1[O:2][CH2:3][CH:4](Cl)[S:5]1 → Cl[CH2:4][CH:3]=[O:2].S=[C:1]=[S:5] (fragmentation): broken C1–O2, C3–H6, C4–S5; formed C4–H6; Ea = 325 ± 2 kJ/mol   ΔE = 19 ± 2 kJ/mol

S=[C:1]1SC(Cl)[CH2:3][O:2]1 → S=[CH:1]SC(Cl)[CH:3]=[O:2] (rearrangement): broken C1–O2, C3–H4; formed C1–H4; Ea = 351 ± 2 kJ/mol   ΔE = 62 ± 2 kJ/mol

CC/C=[C:3](\[O:2]/C(Br)=[CH:1]/C)[OH:4] → CCC=[C:3]=[O:4].C[CH2:1]C(Br)=[O:2] (fragmentation): broken O2–C3, O4–H5; formed C1–H5; Ea = 131 ± 3 kJ/mol   ΔE = -43 ± 3 kJ/mol

C/C=C(\Br)[O:1]/[C:2](=C\CC)[OH:3] → C/C=C(\Br)[OH:1].CCC=[C:2]=[O:3] (fragmentation): broken O1–C2, O3–H4; formed O1–H4; Ea = 199 ± 3 kJ/mol   ΔE = 42 ± 3 kJ/mol

CC/[CH:4]=C(/O)[O:3]/[C:2](Br)=[CH:1]/C → CC[CH2:4]C(O)=[O:3].C[C:1]#[C:2]Br (fragmentation): broken C1–H5, C2–O3; formed C4–H5; Ea = 217 ± 3 kJ/mol   ΔE = 16 ± 3 kJ/mol

CC(C)([NH2:1])[CH2:2]ON → CC(C)([NH3+:1])[CH-:2]ON ([1,3] hydrogen shift): broken C2–H3; formed N1–H3; Ea = 291 ± 2 kJ/mol   ΔE = 270 ± 2 kJ/mol

C[C:2](CON)([CH3:1])[NH2:3] → C[C:2](CON)=[CH2:1].[NH3:3] (loss of ammonia): broken C1–H4, C2–N3; formed N3–H4; Ea = 318 ± 2 kJ/mol   ΔE = 75 ± 2 kJ/mol

CC(C)(N)[CH2:1][O:2][NH2:3] → CC(C)(N)[CH2:1][NH2+:3][O-:2] ([1,2] shift of a group): broken C1–O2; formed C1–N3; Ea = 322 ± 2 kJ/mol   ΔE = 56 ± 2 kJ/mol

C[C:2](CON)([CH3:1])[NH2:3] → C[C:2](CON)=[NH:3].[CH4:1] (loss of methane): broken C1–C2, N3–H4; formed C1–H4; Ea = 363 ± 9 kJ/mol   ΔE = 63 ± 2 kJ/mol

C/[CH:4]=C(/S)[CH:3]1C(=[CH2:1])[S:2]1 → C[CH:4]1C(S)=[CH:3]C(=[S:2])[CH2:1]1 ([3,3] sigmatropic shift): broken S2–C3; formed C1–C4; Ea = 131 ± 9 kJ/mol   ΔE = -147 ± 2 kJ/mol